Loss of ethylene: 12 computed examples (electronic energies, gas phase; closed-shell steps only; machine-learned potential)

(barrier; kcal/mol)
- C#CN(CC)CCC → C=C.C=C=NCCC: 48.7 ± 0.6
- CCC1C=C1OC(F)(F)F → C=C.FC(F)(F)OC1C=C1: 54.2 ± 0.7
- CCC/C(C)=C/C(C)(O)Cl → C=C.C=C(C)CC(C)(O)Cl: 60.1 ± 0.7
- CCC(=C=S)C=N → C=C.N=CC#CS: 61.9 ± 0.5
- C=C(SC)C(=O)NCC → C=C.C=C(SC)C(=N)O: 63.2 ± 0.6
- CCC1N=CC(C)=C(S)O1 → C=C.CC1=C(S)OC=NC1: 65.8 ± 0.7
- CBC/C(O)=C/CCC → C=C.C=CC(O)CBC: 67.3 ± 0.6
- CCSCCCO → C=C.OCCCS: 75.7 ± 0.5
- C=CCCSCc1ccco1 → C=C.C=CSCc1ccco1: 77.9 ± 2.1
- CCCSCC(F)F → C=C.CSCC(F)F: 89.5 ± 2.1
- C1CCSC1 → C1CS1.C=C: 97.2 ± 2.0
- C=C[C@](C)(N)[C@@H](N)CC → C=C.CCC(N)C(C)=N: 102.2 ± 0.6